Computed activation energies (gas phase, electronic energies; closed-shell steps only; from a machine-learned potential, ±2 kJ/mol)

{"reactant": "C1=CNNCN1", "reactions_kj_mol": [{"product": "C=N.N=CC=N", "barrier": 186, "type": "retro-[4+2] cycloaddition"}, {"product": "N=CCNC=N", "barrier": 261}, {"product": "C=NNCC=N", "barrier": 268}, {"product": "C1=NCNN=C1.[H][H]", "barrier": 318, "type": "loss of hydrogen"}]}